Calculated reaction path (electronic energies, gas phase; ±0.6 kcal/mol)

C[C@@H]1CC(=O)O[C@H](F)C1 → CC(CC=O)CC(=O)F

Reactant (Å):
C 0.03 1.28 1.64
C 0.43 0.25 0.60
C 0.47 0.85 -0.81
C 0.87 -0.20 -1.80
O 1.71 -0.09 -2.64
O 0.22 -1.40 -1.68
C -0.84 -1.48 -0.77
F -1.90 -0.74 -1.27
C -0.50 -0.97 0.62
H 0.01 0.85 2.63
H -0.97 1.67 1.42
H 0.72 2.13 1.64
H 1.44 -0.09 0.83
H -0.51 1.24 -1.08
H 1.19 1.66 -0.88
H -1.16 -2.52 -0.78
H -1.44 -0.74 1.11
H -0.04 -1.79 1.17

Transition state (Å), 47 kcal/mol above it:
C 0.10 1.20 1.72
C 0.39 0.22 0.60
C 0.41 0.94 -0.74
C 0.42 0.05 -1.93
O 0.75 0.08 -3.03
O 0.72 -1.69 -1.25
C -0.40 -1.76 -0.65
F -1.30 -0.61 -1.75
C -0.59 -0.95 0.60
H 0.14 0.71 2.69
H -0.89 1.64 1.61
H 0.83 2.01 1.73
H 1.39 -0.20 0.75
H -0.48 1.55 -0.87
H 1.29 1.57 -0.83
H -1.03 -2.63 -0.80
H -1.63 -0.62 0.67
H -0.39 -1.60 1.45

Product (Å), at 9 kcal/mol:
C 0.35 1.05 1.71
C 0.37 0.20 0.45
C 0.13 1.12 -0.76
C 0.16 0.44 -2.09
O 1.00 0.45 -2.91
O 0.71 -2.27 -0.92
C -0.32 -2.14 -0.30
F -1.01 -0.23 -2.32
C -0.65 -0.93 0.54
H 0.60 0.44 2.58
H -0.64 1.48 1.88
H 1.06 1.87 1.65
H 1.36 -0.25 0.33
H -0.84 1.61 -0.65
H 0.90 1.89 -0.78
H -1.08 -2.93 -0.31
H -1.66 -0.60 0.29
H -0.70 -1.30 1.57

Changing bonds at start, saddle and product (Å; atoms numbered as listed): C4–O6 1.37, 1.90, 3.01; C7–F8 1.38, 1.83, 2.86; C4–F8 2.87, 1.84, 1.36


C[C@]1(O)CSC[C@@]1(O)Br → Br.CC1(O)CSCC1=O (loss of hydrogen bromide)

Reactant (Å):
C 0.33 0.65 1.74
C 0.21 0.50 0.24
O 1.25 1.17 -0.44
C -1.16 0.97 -0.28
S -1.40 0.23 -1.93
C 0.00 -0.92 -1.74
C 0.27 -0.96 -0.24
O -0.68 -1.66 0.47
Br 2.05 -1.76 0.06
H 1.31 0.31 2.07
H 0.21 1.70 2.01
H -0.43 0.08 2.26
H 1.32 2.06 -0.08
H -1.17 2.05 -0.36
H -1.95 0.64 0.38
H 0.87 -0.55 -2.27
H -0.27 -1.91 -2.11
H -0.79 -2.53 0.07

Transition state (Å), 35 kcal/mol above it:
C 0.09 0.69 1.79
C 0.06 0.59 0.28
O 1.19 1.20 -0.32
C -1.23 1.12 -0.36
S -1.46 0.19 -1.93
C 0.04 -0.86 -1.72
C 0.09 -0.83 -0.24
O -0.30 -1.75 0.54
Br 2.15 -2.71 -0.48
H 1.02 0.27 2.17
H 0.01 1.73 2.09
H -0.74 0.14 2.23
H 1.38 2.02 0.15
H -1.14 2.18 -0.56
H -2.09 0.93 0.28
H 0.92 -0.39 -2.15
H -0.13 -1.85 -2.11
H 0.14 -2.60 0.18

Product (Å), at 4 kcal/mol:
C -0.13 0.84 1.96
C -0.03 0.83 0.46
O 0.96 1.77 0.06
C -1.34 1.09 -0.27
S -1.01 0.68 -2.01
C 0.01 -0.74 -1.54
C 0.44 -0.53 -0.09
O 1.07 -1.33 0.54
Br 1.59 -4.13 -1.18
H 0.84 0.60 2.39
H -0.43 1.83 2.29
H -0.86 0.11 2.30
H 0.84 1.93 -0.88
H -1.63 2.14 -0.20
H -2.14 0.47 0.12
H 0.88 -0.83 -2.18
H -0.55 -1.68 -1.60
H 1.48 -2.98 -0.33

Changing bonds at start, saddle and product (Å; atoms numbered as listed): C7–Br9 1.97, 2.81, 3.93; O8–H18 0.96, 1.02, 1.91; Br9–H18 2.94, 2.12, 1.43